Easiest computed reactions found for CSC[Si](C)(C)Cl, by partner (gas phase, electronic energies; reactants and products apart; closed-shell steps only)

| partner | products | barrier (kcal/mol) | reaction energy (kcal/mol) |
|---|---|---|---|
| formaldehyde oxide | CSC[Si](C)(C)OOCCl | 5 ± 1 | -44 ± 1 |
| performic acid | CS(=O)C[Si](C)(C)Cl.O=CO | 8 ± 1 | -50 ± 1 |
| hydrogen fluoride | CSC[Si](C)(C)F.Cl | 31 ± 1 | -8 ± 1 |
| ethanol | CCO[Si](C)(C)Cl.CSC | 47 ± 1 | -26 ± 1 |
| N,N-dimethylvinylamine | CS[C@H]([C@H](C)N(C)C)[Si](C)(C)Cl | 50 ± 1 | -19 ± 1 |
| cyclopentadiene | C[Si](C)(Cl)CSCC1C=CCC1 | 53 ± 2 | -19 ± 1 |
| ammonia | C.CSC[Si](C)(N)Cl | 58 ± 1 | -15 ± 1 |
| 2-methoxybutadiene | C=C[C@H](CC[Si@](C)(Cl)CSC)OC | 95 ± 1 | -13 ± 1 |
| trimethylamine | C.[CH2-][Si](Cl)(CSC)[N+](C)(C)C | 97 ± 1 | 36 ± 1 |